[1,4] hydrogen shift, calculated barrier and reaction energy (gas phase, no zero-point energy; closed-shell steps only)

barrier, reaction energy in kcal/mol
C=C([O-])C(C)C | [CH2-]C(C)C(C)=O | 50.1 ± 0.2 | 35.5 ± 0.3
NN([SiH3])C#CO | N=[N+]([SiH3])/[C-]=C/O | 50.2 ± 0.4 | 6.6 ± 0.4
C=CNSC(=C)C=C=N | C=C[N-]/[S+]=C(\C)C=C=N | 44.3 ± 0.7 | 12.9 ± 0.7
NC1=CN(N)CCC1Cl | [NH-][N+]1=C[C@@H](N)[C@@H](Cl)CC1 | 76.5 ± 0.6 | 16.7 ± 0.6
C=c1snc(NC)c1=C | C=C1[S+]=NC([N-]C)=C1C | 68.5 ± 2.2 | 37.9 ± 2.1
S=C1CC=N/C(=N\S)S1 | S=C1CC=[NH+]/C(=N\[S-])S1 | 23.8 ± 0.7 | 22.2 ± 0.7